Ring closure (ring of 4), calculated reaction energy and barrier (gas phase, no zero-point energy; machine-learned potential)

(reaction energy, barrier; eV)
- C=C=C(F)C(Br)=C=O → C=C1C(=O)C(Br)=C1F: -0.90 ± 0.02, 0.66 ± 0.03
- C=N/C(F)=C(/C)C(Cl)Br → C[C@@]1([C@@H](Cl)Br)CN=C1F: 0.11 ± 0.03, 1.76 ± 0.03
- C/C=C(\C=C(/C)N)CBr → C[C@@H]1C(CBr)=C[C@]1(C)N: 0.53 ± 0.03, 1.81 ± 0.03
- CC(N)(C#CO)CN → CC1(CN)[C-]=C(O)[NH2+]1: 1.79 ± 0.03, 2.04 ± 0.02
- O=NC1=C(CCl)CC1 → ClCC12CCC1=NO2: 0.79 ± 0.09, 2.10 ± 0.09
- N=C=NC1=C(Br)CC1 → N=C1N=C2CCC12Br: 1.43 ± 0.03, 2.37 ± 0.02